Calculated reaction energies (gas phase, electronic energies; products apart; ±0.3 kcal/mol)

From C#COC(O)=C=O
  C#CO[C]O.[C-]#[O+]   energy change 3.0 kcal/mol  (dissociation)
  O=C=COC#CO   energy change 7.1 kcal/mol  ([3,3] sigmatropic shift)